Lowest calculated barriers found (gas phase, electronic energies; relative to separate molecules; closed-shell steps only; ±1.9 kJ/mol)

reaction, barrier, reaction energy (kJ/mol)
C/C(Br)=C/F.CCN1C=NC1>>C=C(Br)[C@@H](F)[C@@H]1NCN1CC  144  -68
C/C(Br)=C/F.CCN1C=NC1>>CCN1C=N[C@@H]1[C@@H](F)[C@@H](C)Br  152  -124
CP(C)/C=C/[O-]>>CP(C)/[C-]=C/O  244  148
CP(C)/C=C/[O-]>>[CH2-]P(C)/C=C/O  282  185
CP(C)/C=C/[O-]>>CP(C)/C=[C-]/O  306  181